Retro-[4+2] cycloaddition, calculated reaction energy and barrier (gas phase, no zero-point energy; products apart; closed-shell steps only)

reaction energy, barrier in kJ/mol
- SC1CC=CCO1 → C=CC=C.O=CS: +79 ± 2, 209 ± 2
- C=C(OC)C1N=CC(=S)CO1 → C=C(/C=N/C=C=S)OC.C=O: +152 ± 3, 262 ± 3
- CC1=C(CN)NNCC1 → C=C(C)C(=N)CN.C=N: +41 ± 3, 181 ± 3
- O=C1N=C(Cl)N2CC1=N2 → N#CCl.O=C=C1CN=N1: -84 ± 3, 73 ± 3
- CC1CCCN=N1 → C=C.C=N/N=C/C: +133 ± 2, 253 ± 2
- CCC1=CC(C)CC(=N)S1 → C/C=C/C(=S)CC.C=C=N: +208 ± 3, 301 ± 3
- CCC1=C2CNC1(C)OCO2 → C=O.CCC1=C(C)NCC1=O: -240 ± 3, 19 ± 3
- CC1=CCN=C(O)O1 → C#CC.C=NC(=O)O: +174 ± 2, 260 ± 2
- CC1C=CCC(C)(C)C1 → C=C(C)C.C=C/C=C\C: +177 ± 2, 312 ± 2
- CC1=NCC(N)N(N)S1 → C=NC(C)=S.N/C=N\N: +83 ± 3, 198 ± 3